Calculated reactions, lowest barriers found (gas phase, electronic energies; products apart; closed-shell steps only; machine-learned potential)

{"reactant": "Cc1ccno1", "reactions_kcal_mol": [{"product": "CC(=O)C=C=N", "barrier": 60.5, "reaction_energy": -3.4, "error": 0.4}, {"product": "C=C1C=CNO1", "barrier": 103.0, "reaction_energy": 31.0, "error": 0.4, "type": "[1,5] hydrogen shift"}, {"product": "C=C=C/C=N\\O", "barrier": 103.8, "reaction_energy": 45.0, "error": 0.4}]}

* * *

{"reactant": "C=C(C)c1cc(C(N)=O)on1", "reactions_kcal_mol": [{"product": "C=C(C)c1cc(C(=N)O)on1", "barrier": 50.8, "reaction_energy": 12.1, "error": 0.8, "type": "[1,3] hydrogen shift"}, {"product": "C=C(C)c1ccon1.N=C=O", "barrier": 90.8, "reaction_energy": 18.4, "error": 0.8, "type": "loss of isocyanic acid"}]}

* * *

{"reactant": "CCc1ccno1", "reactions_kcal_mol": [{"product": "CCC(=O)C=C=N", "barrier": 60.2, "reaction_energy": -3.9, "error": 0.5}, {"product": "C1=CC2(CC2)ON1", "barrier": 94.1, "reaction_energy": 48.3, "error": 0.5}, {"product": "CC=C=C/C=N\\O", "barrier": 101.3, "reaction_energy": 42.8, "error": 0.5}, {"product": "C/C=C1/C=C[N-][OH+]1", "barrier": 101.6, "reaction_energy": 72.4, "error": 0.5, "type": "[1,3] hydrogen shift"}]}

* * *

{"reactant": "CS(=O)(=O)c1cc(CF)on1", "reactions_kcal_mol": [{"product": "C=S(=O)(O)c1cc(CF)on1", "barrier": 64.5, "reaction_energy": 46.3, "error": 0.8, "type": "[1,3] hydrogen shift"}]}

* * *

{"reactant": "CS(=O)c1cc([Si](C)(C)C)no1", "reactions_kcal_mol": [{"product": "[CH2-][S+](O)c1cc([Si](C)(C)C)no1", "barrier": 51.8, "reaction_energy": 29.6, "error": 0.8, "type": "[1,3] hydrogen shift"}, {"product": "C[Si](C)(C)C1=NOC2(C1)CS2=O", "barrier": 83.4, "reaction_energy": 12.3, "error": 0.9}]}

* * *

{"reactant": "FC(F)(F)c1cc(Cc2ccccc2)on1", "reactions_kcal_mol": [{"product": "FC(F)(F)c1noc2c1C1C=CCC(=C1)C2", "barrier": 112.3, "reaction_energy": 67.2, "error": 1.1}]}

* * *

{"reactant": "CC(=O)Oc1cc(CF)on1", "reactions_kcal_mol": [{"product": "C=C=O.O=c1cc(CF)o[nH]1", "barrier": 49.9, "reaction_energy": 35.6, "error": 0.8, "type": "loss of ketene"}, {"product": "CC(=O)O/C(C=C=CF)=N/O", "barrier": 102.8, "reaction_energy": 42.9, "error": 0.8}]}

* * *

{"reactant": "Oc1cc(-c2ccc(Cl)cc2)no1", "reactions_kcal_mol": [{"product": "O=C=C/C(=N\\O)c1ccc(Cl)cc1", "barrier": 61.9, "reaction_energy": 19.9, "error": 0.9}]}